Computed reactions, easiest found (gas phase, electronic energies; reactants and products apart; closed-shell steps only)

{"reactant": "CN1C=C(C#N)N1C.ONCN1CN1", "reactions_kj_mol": [{"product": "CN1C=C(C(=N)ONCN2CN2)N1C", "barrier": 250, "reaction_energy": -51, "error": 4, "type": "addition"}]}


{"reactant": "CCC(=O)C#N.N=C1OOS1", "reactions_kj_mol": [{"product": "CCC(O)(C#N)/N=C1/OOS1", "barrier": 146, "reaction_energy": -64, "error": 3, "type": "addition"}]}


{"reactant": "CCOC1(F)CC(C)=CC[SiH2]1", "reactions_kj_mol": [{"product": "CC1=CC[SiH2]C(F)=C1.CCO", "barrier": 285, "reaction_energy": 76, "error": 3, "type": "loss of ethanol"}, {"product": "C=C.CC1=CC[SiH2]C(O)(F)C1", "barrier": 286, "reaction_energy": 76, "error": 3, "type": "loss of ethylene"}, {"product": "C=C/C(C)=C\\C(F)([SiH3])OCC", "barrier": 344, "reaction_energy": 114, "error": 3}]}


{"reactant": "C=CCNSC.S=C(Cl)C1C=C1", "reactions_kj_mol": [{"product": "CSN/C=C\\C[C@@H]1C[C@H]1C(=S)Cl", "barrier": 102, "reaction_energy": -231, "error": 4, "type": "addition"}, {"product": "CSN/C=C\\CC(S)(Cl)C1C=C1", "barrier": 122, "reaction_energy": -95, "error": 4, "type": "addition"}, {"product": "CSNCC(C)SC(Cl)=C1C=C1", "barrier": 131, "reaction_energy": -67, "error": 4, "type": "addition"}]}


{"reactant": "CCNC(C)N=O", "reactions_kj_mol": [{"product": "C=CNCC.N=O", "barrier": 200, "reaction_energy": 117, "error": 2}, {"product": "CCN/C(C)=N/O", "barrier": 268, "reaction_energy": -91, "error": 2, "type": "[1,3] hydrogen shift"}, {"product": "C.C=NC(C)N=O", "barrier": 374, "reaction_energy": 86, "error": 9, "type": "loss of methane"}]}


{"reactant": "CSCC(=O)P.O[C@@H]1C=C[C@H]1S", "reactions_kj_mol": [{"product": "CSC[C@@](O)(P)[C@@H]1C=C(S)[C@@H]1O", "barrier": 142, "reaction_energy": -73, "error": 4, "type": "addition"}, {"product": "CS/C=C(\\P)O[C@H]1C[C@@H](O)[C@@H]1S", "barrier": 159, "reaction_energy": -42, "error": 4, "type": "addition"}, {"product": "CSC[C@](O)(P)[C@@H]1C=C(O)[C@@H]1S", "barrier": 172, "reaction_energy": -71, "error": 4, "type": "addition"}, {"product": "CSCC(=O)P[C@@H]1C[C@@H](S)[C@@H]1O", "barrier": 206, "reaction_energy": -137, "error": 4, "type": "addition"}]}


{"reactant": "CCCC(N)(CN)SC", "reactions_kj_mol": [{"product": "CC/C=C(/N)CN.CS", "barrier": 174, "reaction_energy": 87, "error": 3, "type": "loss of methanethiol"}, {"product": "CCCC(=N)CN.CS", "barrier": 182, "reaction_energy": 78, "error": 3, "type": "loss of methanethiol"}, {"product": "CCC/C(N)=C\\N.CS", "barrier": 316, "reaction_energy": 86, "error": 3, "type": "loss of methanethiol"}, {"product": "CCC(N)(CN)CSC", "barrier": 335, "reaction_energy": 5, "error": 3}, {"product": "CCCC(C)(CN)SN", "barrier": 400, "reaction_energy": 30, "error": 3}]}


{"reactant": "CC#C[C@@H]1O[C@H]2C[C@@H]1C2", "reactions_kj_mol": [{"product": "C=C=C=C[C@H]1C[C@@H](O)C1", "barrier": 275, "reaction_energy": 34, "error": 2}, {"product": "CC#C[C@H](O)[C@@H]1C=CC1", "barrier": 322, "reaction_energy": 21, "error": 2}]}


{"reactant": "CCCC(=S)S.O=C1NC(F)O1", "reactions_kj_mol": [{"product": "CC/C=C(\\S)S[C@@]1(O)N[C@@H](F)O1", "barrier": 171, "reaction_energy": 52, "error": 4, "type": "addition"}, {"product": "CCCC(=S)SC(=O)OC(N)F", "barrier": 188, "reaction_energy": -67, "error": 4}]}


{"reactant": "CO[C@@H]1[SiH2][C@@]12CN2", "reactions_kj_mol": [{"product": "[CH2-]/[NH+]=C1\\[SiH2]C1OC", "barrier": 191, "reaction_energy": 45, "error": 2, "type": "ring opening"}, {"product": "COC1C=NC[SiH2]1", "barrier": 258, "reaction_energy": -203, "error": 2}, {"product": "C/N=C1\\[SiH2]C1OC", "barrier": 282, "reaction_energy": -38, "error": 2}]}


{"reactant": "N#CC1NSC1=S", "reactions_kj_mol": [{"product": "N#CC=N.S=C=S", "barrier": 199, "reaction_energy": -74, "error": 9, "type": "retro-[2+2] cycloaddition"}, {"product": "N#C/C(=C\\[S-])[NH+]=S", "barrier": 203, "reaction_energy": 7, "error": 2}, {"product": "S=C1N=C=CNS1", "barrier": 291, "reaction_energy": 128, "error": 9, "type": "[1,3] shift of a group"}, {"product": "N#C[C@@H]1N2S[C@@]12S", "barrier": 298, "reaction_energy": 121, "error": 2}]}


{"reactant": "NC(O)(O)C(=O)O", "reactions_kj_mol": [{"product": "NC(=O)C(=O)O.O", "barrier": 159, "reaction_energy": -25, "error": 2, "type": "loss of water"}, {"product": "N=C(O)C(=O)O.O", "barrier": 233, "reaction_energy": 44, "error": 2, "type": "loss of water"}]}